Easiest reactions found, calculated (gas phase, no zero-point energy; products apart; closed-shell steps only)

reactant: C#CC(C)N
product: CC1[C-]=C[NH2+]1
barrier: 61.0 ± 0.4 kcal/mol
reaction energy: 56.9 ± 0.4 kcal/mol

reactant: C#CC(C)N
product: C#CC=C.N
barrier: 73.4 ± 0.3 kcal/mol
reaction energy: 14.7 ± 0.3 kcal/mol

reactant: C#CC(C)N
product: C#C.CC=N
barrier: 75.0 ± 0.3 kcal/mol
reaction energy: 21.1 ± 0.4 kcal/mol

reactant: C#CC(C)N
product: C=C1NC1C
barrier: 91.3 ± 0.3 kcal/mol
reaction energy: 5.5 ± 0.3 kcal/mol

---

reactant: CCC(C)(C)P(O)N=C=O
product: CCC(C)(C)P=O.N#CO
barrier: 43.7 ± 0.7 kcal/mol
reaction energy: 57.7 ± 0.7 kcal/mol

reactant: CCC(C)(C)P(O)N=C=O
product: CCC(C)(C)P=O.N=C=O
barrier: 47.0 ± 0.8 kcal/mol
reaction energy: 33.0 ± 0.7 kcal/mol

reactant: CCC(C)(C)P(O)N=C=O
product: CCC(C)C.O=C=NP=O
barrier: 68.6 ± 0.7 kcal/mol
reaction energy: 13.0 ± 0.7 kcal/mol

reactant: CCC(C)(C)P(O)N=C=O
product: CCC(C)(C)C(=O)/N=P/O
barrier: 76.4 ± 0.8 kcal/mol
reaction energy: 10.5 ± 0.7 kcal/mol

reactant: CCC(C)(C)P(O)N=C=O
product: CCC1(C)CC(O)=NP1O
barrier: 84.4 ± 0.7 kcal/mol
reaction energy: 4.2 ± 0.7 kcal/mol

---

reactant: NC(CCC(=O)O)Cc1ccccc1
product: NC(CC=C=O)Cc1ccccc1.O
barrier: 82.5 ± 1.0 kcal/mol
reaction energy: 38.1 ± 1.0 kcal/mol

---

reactant: CC[C@@H]1C[C@@H]1COC
product: C=C(CCC)COC
barrier: 68.0 ± 2.0 kcal/mol
reaction energy: -7.0 ± 0.3 kcal/mol

reactant: CC[C@@H]1C[C@@H]1COC
product: C=C(CC)CCOC
barrier: 74.4 ± 2.0 kcal/mol
reaction energy: -7.0 ± 0.3 kcal/mol

reactant: CC[C@@H]1C[C@@H]1COC
product: C/C=C/CCCOC
barrier: 75.8 ± 2.0 kcal/mol
reaction energy: -7.3 ± 0.3 kcal/mol

reactant: CC[C@@H]1C[C@@H]1COC
product: CCC(C)/C=C/OC
barrier: 77.4 ± 2.0 kcal/mol
reaction energy: -9.6 ± 0.3 kcal/mol